Calculated reactions (gas phase, electronic energies; relative to separate molecules; closed-shell steps only; from a machine-learned potential)

CC(=O)NC(=N)CC(N)=O
  C/C(O)=N\C(=N)CC(N)=O   Ea = 50.5 ± 0.7 kcal/mol  ([1,3] hydrogen shift)
  CC(=O)N/C(N)=C\C(N)=O   Ea = 54.1 ± 0.7 kcal/mol  ([1,3] hydrogen shift)
  C=C(N)O.CC(=O)N=C=N   Ea = 65.0 ± 0.7 kcal/mol
  C=C=O.N=C(N)CC(N)=O   Ea = 79.4 ± 0.7 kcal/mol  (loss of ketene)
  CC(=N)NC(C)=O.N=C=O   Ea = 87.6 ± 0.7 kcal/mol  (loss of isocyanic acid)


C#CCC=N.C=CO
  C#CCC(N)CC=O   Ea = 15.0 ± 0.6 kcal/mol  (addition)
  C=C(CC=N)CC=O   Ea = 28.8 ± 0.6 kcal/mol  (addition)
  N=CC/C=C/CC=O   Ea = 29.9 ± 0.6 kcal/mol  (addition)
  CC(O)C=C=CC=N   Ea = 36.0 ± 0.6 kcal/mol  (addition)
  C#C/C=C/NCCO   Ea = 42.8 ± 0.6 kcal/mol  (addition)
  C=C=CC(O)CC=N   Ea = 56.7 ± 2.1 kcal/mol
  C=CO/C=C/CC=N   Ea = 58.3 ± 0.6 kcal/mol  (addition)
  N=CC/C=C\CC=O   Ea = 59.7 ± 2.1 kcal/mol  (addition)


CC1NSN1C.CCNC=O
  CCNSN(C)C(C)NC=O   Ea = 42.8 ± 0.8 kcal/mol


CC(=N)P(C)C.S
  CP(C)C(C)(N)S   Ea = 23.2 ± 0.5 kcal/mol  (addition)
  CC(NS)P(C)C   Ea = 73.0 ± 0.6 kcal/mol  (addition)


C1=CCC=C1.CC=N
  C[C@@H]1N[C@@H]2C=C[C@H]1C2   Ea = 20.1 ± 0.6 kcal/mol  ([4+2] cycloaddition)
  C[C@@H]1N[C@H]2C=C[C@@H]1C2   Ea = 21.6 ± 0.6 kcal/mol  ([4+2] cycloaddition)
  CC(N)C1C=CC=C1   Ea = 22.0 ± 0.6 kcal/mol  (addition)
  C=CNC1C=CCC1   Ea = 39.5 ± 0.6 kcal/mol  (addition)
  C=CNC1CC=CC1   Ea = 39.6 ± 0.6 kcal/mol  (addition)
  CCNC1C=CC=C1   Ea = 41.5 ± 0.6 kcal/mol  (addition)
  CC(=N)C1C=CCC1   Ea = 42.6 ± 0.6 kcal/mol  (addition)
  N=CCC1C=CCC1   Ea = 49.7 ± 2.1 kcal/mol  (addition)


CC(=N)P(C)C.N
  CP(C)C(C)(N)N   Ea = 44.8 ± 0.5 kcal/mol  (addition)
  CC(=N)P(C)(C)=N.[H][H]   Ea = 89.2 ± 0.7 kcal/mol
  C.CC(=N)P(C)N   Ea = 89.3 ± 0.6 kcal/mol


C=C(C)NC=N.FC(=S)C[SiH3]
  C=C(CSC(F)C[SiH3])NC=N   Ea = 33.1 ± 0.8 kcal/mol  (addition)


C=C(C)C(=N)CP(C)C
  C=C(C)C(=C)N.C=PC   Ea = 47.9 ± 0.6 kcal/mol
  CC1=C(CP(C)C)NC1   Ea = 49.4 ± 0.6 kcal/mol  (ring closure (ring of 4))
  C=C(C)C1=N[PH](C)(C)C1   Ea = 58.2 ± 0.6 kcal/mol
  CC(C)=C1CP(C)CN1   Ea = 68.7 ± 2.1 kcal/mol
  C=C(C)C#N.CP(C)C   Ea = 99.3 ± 0.7 kcal/mol


N=C(Cl)CCC(=O)O
  Cl.N=C=CCC(=O)O   Ea = 47.5 ± 0.6 kcal/mol  (loss of hydrogen chloride)
  NC1(Cl)CCC(=O)O1   Ea = 55.1 ± 0.6 kcal/mol
  OC1(O)CCC(Cl)=N1   Ea = 60.4 ± 0.6 kcal/mol
  OC1(O)CC=C(Cl)N1   Ea = 70.3 ± 0.6 kcal/mol
  N=C(Cl)CC=C(O)O   Ea = 77.3 ± 0.6 kcal/mol  ([1,3] hydrogen shift)
  CCC(=N)Cl.O=C=O   Ea = 82.5 ± 0.6 kcal/mol  (loss of carbon dioxide)
  N=CC(Cl)CC(=O)O   Ea = 90.2 ± 0.6 kcal/mol
  CCC(=O)O.N#CCl   Ea = 105.3 ± 0.6 kcal/mol


N#CCC=N.NO
  N#CCC(N)ON   Ea = 40.4 ± 0.5 kcal/mol  (addition)
  N#CCC(N)NO   Ea = 41.2 ± 0.5 kcal/mol  (addition)
  N=CCC(=N)NO   Ea = 52.5 ± 0.5 kcal/mol  (addition)
  N=CCC(=N)ON   Ea = 53.7 ± 0.5 kcal/mol  (addition)
  CC#N.N=CON   Ea = 73.8 ± 0.5 kcal/mol


C=CN(C)C.N=CCC(F)F
  CC(/N=C\CC(F)F)N(C)C   Ea = 43.3 ± 0.8 kcal/mol  (addition)
  CN(C)CCN/C=C/C(F)F   Ea = 49.9 ± 0.8 kcal/mol  (addition)
  CN(C)CCC(C=N)C(F)F   Ea = 81.8 ± 0.8 kcal/mol  (addition)


N=CCO
  NCC=O   Ea = 39.2 ± 0.3 kcal/mol
  NC1CO1   Ea = 49.0 ± 0.3 kcal/mol
  N/C=C/O   Ea = 69.8 ± 0.3 kcal/mol  ([1,3] hydrogen shift)
  OC1CN1   Ea = 77.7 ± 2.0 kcal/mol
  C#N.CO   Ea = 85.9 ± 0.3 kcal/mol  (loss of hydrogen cyanide)
  C1=NC1.O   Ea = 87.3 ± 2.0 kcal/mol  (loss of water)
  C=O.[C-]#[NH+].[H][H]   Ea = 88.5 ± 0.3 kcal/mol
  C=N.C=O   Ea = 89.7 ± 2.0 kcal/mol  (loss of formaldehyde)
  C=C=N.O   Ea = 90.6 ± 0.3 kcal/mol  (loss of water)
  N=CC=O.[H][H]   Ea = 96.2 ± 0.3 kcal/mol  (loss of hydrogen)
  N=C=CO.[H][H]   Ea = 96.4 ± 0.3 kcal/mol  (loss of hydrogen)
  CC(=N)O   Ea = 110.4 ± 0.3 kcal/mol
  C#N.[CH]O.[H][H]   Ea = 115.6 ± 0.3 kcal/mol